Isomers by computed energy, kcal/mol (electronic energies, gas phase; best shapes found; machine-learned potential, ±0.4 kcal/mol)

| isomer | energy |
|---|---|
| C=C(BC)CO | 0.0 |
| BC(C)(C)C=O | 2.0 |
| C=CC(O)BC | 4.7 |
| BC(O)C(=C)C | 15.5 |
| C=C([BH2-]C)C=[OH+] | 39.9 |